Computed reactions, easiest found (gas phase, electronic energies; reactants and products apart; ±2 kJ/mol)

From C[C@@]12C=CO[C@@H]1S2
→ C/C(C=S)=C/C=O: barrier 89 kJ/mol   energy change 8 kJ/mol
→ CC1OC=CC1=S: barrier 214 kJ/mol   energy change -45 kJ/mol
From CC(O)/C(Cl)=N\CCl
→ C=N/C(Cl)=C(/C)O.Cl: barrier 190 kJ/mol   energy change 27 kJ/mol
From C=CC(F)P.NC(O)(O)C=S
→ NC(O)(O)CSC/C=C(\F)P: barrier 84 kJ/mol   energy change -123 kJ/mol